Calculated reactions (electronic energies, gas phase; from a machine-learned potential, ±3 kJ/mol)

reaction, barrier (kJ/mol)
N/C(C#CS)=C\NO[SiH3]>>N=CC(=N)C#CS.O[SiH3],52
N/C(C#CS)=C\NO[SiH3]>>N/C(C=C=S)=C\NO[SiH3],182